Easiest reactions found, calculated (gas phase, electronic energies; products apart; closed-shell steps only; from a machine-learned potential)

reaction, barrier, reaction energy (kcal/mol)
O=C[C@H]1CC[C@@H](c2ccccc2)C1=O >> O=C1/C(=C\O)CCC1c1ccccc1  63.1 ± 0.6  -3.3 ± 0.6
O=C[C@H]1CC[C@@H](c2ccccc2)C1=O >> O=C[C@H]1CCC2=C3C=CC=C[C@@H]3O[C@H]21  78.2 ± 0.6  42.3 ± 0.6
O=C[C@H]1CC[C@@H](c2ccccc2)C1=O >> O=C=C(C=O)CCCc1ccccc1  82.9 ± 0.6  14.5 ± 0.6
O=C[C@H]1CC[C@@H](c2ccccc2)C1=O >> O=CC(C=O)C/C=C/c1ccccc1  88.5 ± 0.6  22.1 ± 0.6
O=C1CCCC1O >> O[C@]12CCC[C@H]1O2  53.8 ± 0.3  18.0 ± 0.3
O=C1CCCC1O >> O.O=C1C=CCC1  72.6 ± 0.3  8.1 ± 0.3
O=C1CCCC1O >> C=CCC(=O)CO  77.2 ± 0.3  18.6 ± 0.3
O=C1CCCC1O >> OC1=CCCC1O  77.7 ± 0.3  10.3 ± 0.3
O=C1CCCC1O >> CCCC=O.[C-]#[O+]  78.4 ± 0.3  12.3 ± 0.3
O=C1CCCC1O >> OC1=C(O)CCC1  84.1 ± 0.3  10.1 ± 0.3
O=C1CCCC1O >> O=CCCCC=O  92.0 ± 0.4  11.7 ± 0.3
O=C1CCCC1O >> CCCC(=O)C=O  93.9 ± 0.3  11.4 ± 0.3